Easiest reactions found, calculated (gas phase, electronic energies; products apart; closed-shell steps only; ±0.7 kcal/mol)

CC#C[C@]1([C@@H](C)O)N[C@@H]1C
  CC=C=C1NC1C.CC=O   reaction energy 32 kcal/mol, Ea = 59 kcal/mol
  CC1=[C-]C2(C(C)O)C(C)[NH+]12   reaction energy 64 kcal/mol, Ea = 65 kcal/mol
  C/C=C1/O[C@H](C)[C@]12N[C@@H]2C   reaction energy 1 kcal/mol, Ea = 83 kcal/mol
  CC#C[C@@H]1N[C@@H]1C.CC=O   reaction energy 21 kcal/mol, Ea = 84 kcal/mol
C#COC(N)(F)C(C)C
  C=C=O.CC(C)C(=N)F   reaction energy -18 kcal/mol, Ea = 18 kcal/mol
  C=C=O.CC(C)=C(N)F   reaction energy -8 kcal/mol, Ea = 31 kcal/mol
  C#COC(=N)C(C)C.F   reaction energy 16 kcal/mol, Ea = 44 kcal/mol